Computed reactions and their energies (electronic energies, gas phase; reactants and products apart; closed-shell steps only)

Start: C[C@@H]([C@H](CS)CCBr)[C@@H](C)F
1. Br.C=C[C@@H](CS)[C@H](C)[C@@H](C)F; reaction energy 21 ± 1 kcal/mol
2. C/C=C(\C)C(CS)CCBr.F; reaction energy 12 ± 1 kcal/mol
3. C=C[C@@H](C)[C@H](CS)CCBr.F; reaction energy 16 ± 1 kcal/mol
4. C=C(CCBr)[C@H](C)[C@@H](C)F.S; reaction energy 18 ± 1 kcal/mol
5. C=S.C[C@@H](F)[C@@H](C)CCCBr; reaction energy 25 ± 1 kcal/mol
6. C/C(=C/CCBr)C(C)F.CS; reaction energy 22 ± 1 kcal/mol

Start: OCN=C=C=S.S=C1CC1(S)Cl
1. OC/N=C1\C(=S)C(=S)CC1(S)Cl; reaction energy -83 ± 2 kcal/mol

Start: C=CC(=C)/N=C\P
1. C=C/C(C)=N\C=P; reaction energy -5 ± 1 kcal/mol
2. C=C1CCPC=N1; reaction energy -22 ± 1 kcal/mol

Start: CC1=C(O)CSCO1
1. C=C(O)C(C)=O.C=S; reaction energy 17 ± 1 kcal/mol
2. CC1OCSCC1=O; reaction energy -8 ± 1 kcal/mol
3. CC1=C=CSCO1.O; reaction energy 44 ± 1 kcal/mol
4. C=C=C(O)CSCO; reaction energy 29 ± 1 kcal/mol
5. CSCOC(C)=C=O; reaction energy 25 ± 1 kcal/mol

Start: O=NC1=NNC1Cl
1. N=N/C(=C/Cl)N=O; reaction energy -3 ± 2 kcal/mol
2. N=NC1=NOC1Cl; reaction energy -10 ± 2 kcal/mol
3. O=NC1N=[NH+][C-]1Cl; reaction energy 25 ± 2 kcal/mol
4. Cl.O=NC1=CN=N1; reaction energy 50 ± 2 kcal/mol
5. O/N=C1/N=NC1Cl; reaction energy -14 ± 2 kcal/mol

Start: CC1=COC(C)N1C
1. C/C=[N+](C)/C(C)=C\[O-]; reaction energy 19 ± 1 kcal/mol
2. CC1=[N+](C)[C-](C)OC1; reaction energy 34 ± 1 kcal/mol
3. C=CO/C=C(/C)NC; reaction energy 16 ± 1 kcal/mol

Start: C[BH-]1CC[NH2+]1.NCB(O)C=O
1. C=O.C[BH-]1CC(B(O)CN)[NH2+]1; reaction energy -5 ± 1 kcal/mol

Start: C=Cc1cs[nH]oo1.O=C1CN1
1. N=C1CCC(c2cs[nH]oo2)O1; reaction energy -55 ± 1 kcal/mol

Start: C=CC(C)(O)/C(C)=C/CS
1. C=CC(=C)C(C)(O)C=C.S; reaction energy 21 ± 1 kcal/mol
2. C=C[C@@](C)(O)[C@]1(C)CCS1; reaction energy -7 ± 1 kcal/mol
3. CC(=O)C(C)/C(C)=C/CS; reaction energy -17 ± 1 kcal/mol
4. C=CC(=C)/C(C)=C/CS.O; reaction energy 10 ± 1 kcal/mol
5. C=C=C(C)/C(C)=C/CS.O; reaction energy 19 ± 1 kcal/mol
6. C=C.CC(=O)/C(C)=C/CS; reaction energy 8 ± 1 kcal/mol

Start: O=C(O)C1C=C1F
1. C=C(F)C1OC1=O; reaction energy -8 ± 1 kcal/mol
2. C#CC(F)C(=O)O; reaction energy -14 ± 1 kcal/mol
3. FC1=CC1.O=C=O; reaction energy -3 ± 1 kcal/mol

Start: B1OC2CN2O1
1. B=O.C=NC=O; reaction energy -7 ± 1 kcal/mol
2. CC1=NOBO1; reaction energy -39 ± 1 kcal/mol
3. B1O[C]CNO1; reaction energy 47 ± 1 kcal/mol
4. OBOC1C=N1; reaction energy -21 ± 1 kcal/mol
5. B=O.N=CC=O; reaction energy -7 ± 1 kcal/mol

Start: CC1=CCCB1.ON=C=S
1. CC12[BH-]3CCC1/C(=N\O)[S+]32; reaction energy -28 ± 1 kcal/mol
2. CC12C=CC[BH-]1[S+]2/C=N/O; reaction energy -18 ± 1 kcal/mol
3. CC1(ON=C=S)BCCC1; reaction energy -7 ± 1 kcal/mol
4. C[C@@H]1BCC[C@H]1C(=S)N=O; reaction energy -1 ± 2 kcal/mol